Computed reactions and their energies (gas phase, electronic energies; products apart; machine-learned potential, ±0.6 kcal/mol)

reaction, reaction energy (kcal/mol)
CC(C)=NC(C)(F)CO>>C=C(C)/N=C(\C)CO.F  16.1
CC(C)=NC(C)(F)CO>>C=C(CO)N=C(C)C.F  19.1
CC(C)=NC(C)(F)CO>>CC(C)=N/C(C)=C/O.F  17.3
CC(C)=NC(C)(F)CO>>C/C(F)=N/C(C)C.C=O  19.0
CC(C)=NC(C)(F)CO>>C=O.CC(C)=NC(C)F  24.3